Reactions found by calculation (electronic energies, gas phase; products apart; closed-shell steps only; machine-learned potential, ±0.6 kcal/mol)

CO[C@@H](F)[C@@H:1]([NH2:2])[OH:3]>>COC(F)[CH:1]=[O:3].[NH3:2]
broken C1–N2, O3–H4; formed N2–H4
activation energy 41.0 kcal/mol, energy change +17.1 kcal/mol

CO[C@@H](F)[C@@H:1]([NH2:2])[OH:3]>>COC(F)[CH:1]=[NH:2].[OH2:3]
broken C1–O3, N2–H4; formed O3–H4
activation energy 61.6 kcal/mol, energy change +17.0 kcal/mol

CO[C@@H:1](F)[C@@H:2](N)[OH:3]>>CO/[C:1](F)=[CH:2]\N.[OH2:3]
broken C1–H4, C2–O3; formed O3–H4
activation energy 68.5 kcal/mol, energy change +22.4 kcal/mol

CC(=O)/C([CH:3](C)[O:2][CH3:1])=[C:4](/F)Cl>>CC(=O)/C(=[CH:3]\C)[CH:4](F)Cl.[CH2:1]=[O:2]
broken C1–H5, O2–C3; formed C4–H5
activation energy 50.6 kcal/mol, energy change +7.8 kcal/mol

CC(=O)/C([CH:3](C)[O:2][CH3:1])=[C:4](/F)Cl>>CC(=O)/C(=[CH:3]/C)[CH:4](F)Cl.[CH2:1]=[O:2]
broken C1–H5, O2–C3; formed C4–H5
activation energy 52.5 kcal/mol, energy change +5.1 kcal/mol

CC(/C(C(C)O[CH3:1])=[C:3](/F)Cl)=[O:2]>>C/C(=C1\[C@H](C)O[CH2:1][C@:3]1(F)Cl)[OH:2]
broken C1–H4; formed C1–C3, O2–H4
activation energy 74.5 kcal/mol, energy change -16.8 kcal/mol

CC(C)(C)c1cc[c:1]([CH2:2][OH:3])o1>>CC(C)(C)c1cc[cH:1]o1.[CH2:2]=[O:3]
broken C1–C2, O3–H4; formed C1–H4
activation energy 80.1 kcal/mol, energy change +21.2 kcal/mol

CC(C)([c:1]1cc[c:2](CO)o1)[CH3:3]>>CC1(C)[C@:1]2(C=C[C@@H:2](CO)O2)[CH2:3]1
broken C3–H4; formed C1–C3, C2–H4
activation energy 80.9 kcal/mol, energy change +28.1 kcal/mol

CC(C)(C)c1c[cH:1][c:3](CO)[o:2]1>>CC(C)(C)C(C=[C:1]=[CH:3]CO)=[O:2]
broken C1–H4, O2–C3; formed C3–H4
activation energy 91.6 kcal/mol, energy change +30.0 kcal/mol

CC[N:1](C=[NH:2])[CH2:3][P:4]([CH3:5])[OH:6]>>CC[N:1](C=[NH2+:2])[P:4]([CH2:3][CH3:5])[O-:6]
broken N1–C3, P4–C5, O6–H7; formed N1–P4, N2–H7, C3–C5
activation energy 55.6 kcal/mol, energy change -6.6 kcal/mol

CCN(C=N)[CH2:1][P:2](C)[OH:3]>>CCN(C=N)/[CH:1]=[P:2]/C.[OH2:3]
broken C1–H4, P2–O3; formed O3–H4
activation energy 59.4 kcal/mol, energy change +30.5 kcal/mol

CP(O)C[N:3](C=[NH:4])[CH2:2][CH3:1]>>CP(O)C/[N:3]=C/[NH2:4].[CH2:1]=[CH2:2]
broken C1–H5, C2–N3; formed N4–H5
activation energy 60.9 kcal/mol, energy change +23.5 kcal/mol

CP(O)C[N:3](C=[NH:4])[CH2:2][CH3:1]>>CP(O)C/[N:3]=C\[NH2:4].[CH2:1]=[CH2:2]
broken C1–H5, C2–N3; formed N4–H5
activation energy 68.8 kcal/mol, energy change +24.5 kcal/mol

CP(O)C[N:3](C=N)[CH2:2][CH3:1]>>CP(O)C[NH:3]C=N.[CH2:1]=[CH2:2]
broken C1–H4, C2–N3; formed N3–H4
activation energy 84.2 kcal/mol, energy change +26.9 kcal/mol

CC(C)[C@H](C)/[CH:3]=[CH:2]/[C@@H](C)[NH2:1]>>CC(C)[C@H](C)[CH2:3][C@@H:2]1[C@@H](C)[NH:1]1
broken N1–H4; formed N1–C2, C3–H4
activation energy 78.5 kcal/mol, energy change +10.1 kcal/mol

C[C@H:1]1[C@H:2]2NC[C@:3]1(C(=N)N)[O:4]2>>C/[CH:1]=[C:3](\CN[CH:2]=[O:4])C(=N)N
broken C1–C2, C3–O4
activation energy 54.4 kcal/mol, energy change -28.7 kcal/mol

N=C(N)[C@@]12C[NH:4][C@@H:3](O1)[C@@H:2]2[CH3:1]>>N=C(N)C1([CH:2]=[CH2:1])C[NH2+:4][CH-:3]O1
broken C1–H5, C2–C3; formed N4–H5
activation energy 74.4 kcal/mol, energy change +54.7 kcal/mol

C[C@H]1[C@H]2NC[C@:1]1([C:2](N)=[NH:3])O2>>C[C@H]1[C@H]2NC[C@@H:1]1O2.N[C:2]#[N:3]
broken C1–C2, N3–H4; formed C1–H4
activation energy 112.3 kcal/mol, energy change +23.7 kcal/mol